Isomers by computed energy, kcal/mol (gas phase, electronic energies; best shapes found)

isomer,energy
CC1=C(CN)C(=O)CCC1S,0.0
CC1=C(S)CCC(O)=C1CN,6.1 ± 0.8
CC1=CCC(S)C(O)=C1CN,7.5 ± 0.8
CC1=C(CN)C(O)=CCC1S,8.0 ± 0.8
C[C@]12S[C@H]1CCC(O)=C2CN,10.1 ± 0.8
C[C@]12C(CN)=C(O)C[C@H]1[C@H]2S,19.9 ± 0.8

isomer,energy
C[C@H]1CNCC[C@]1(Cl)CS,0.0
C=NC[C@H](C)[C@@](C)(Cl)CS,18.2 ± 0.7
C=NCCC(Cl)(CC)CS,18.9 ± 0.7
C[C@H]1C[NH2+]C[CH-][C@]1(Cl)CS,71.7 ± 0.7

isomer,energy
C[C@H]1N=CC[Si@@H]1N,0.0
C=C/N=C(/C)[SiH2]N,23.5 ± 0.5
C[C-]1N=CC[NH2+][SiH2]1,63.9 ± 0.5

isomer,energy
C=C1PC(S)C1=C,0.0
C=C=C(C)/P=C/S,8.0 ± 0.5
C=C=C(C)PC=S,11.5 ± 0.5

isomer,energy
NC(=O)C1C=C(O)NC1,0.0
NC/C(=C/C=O)C(N)=O,6.6 ± 0.6
NCC(=C=CO)C(N)=O,29.6 ± 0.6
N=C(O)C(=C=CO)CN,43.1 ± 0.6

isomer,energy
CC[C@@H](C)[C@@H](C=O)OC,0.0
CCC1(OC)CCOC1,1.2 ± 0.4
CC[C@H]1COC[C@H]1OC,2.1 ± 0.4
C=C(OC)C(CC)CO,3.7 ± 0.4
C=C(CC)C(CO)OC,8.5 ± 0.4

isomer,energy
N=C/C(N)=C\N=O,0.0
N=C=CN/C=N/O,14.2 ± 0.5
NC1=CNC1N=O,32.2 ± 0.5
[NH2+]=C1C=NC1N[O-],47.1 ± 2.1

isomer,energy
CO/C(C)=C(/C)CC(C)=O,0.0
C=C(C)O/C(C)=C(/C)OC,20.9 ± 0.4
COC1(C)CC(C)=[O+][C-]1C,47.0 ± 2.0

isomer,energy
FC1=NCCN1,0.0
C/C=N\C(=N)F,7.5 ± 0.4
C=N/C(F)=N\C,20.1 ± 0.4
N=C(F)N1CC1,23.2 ± 0.4
FC1=[NH+][CH-]CN1,54.1 ± 0.4
FC1=N[CH-]C[NH2+]1,60.0 ± 0.4

isomer,energy
C=CC(Cl)=C=C(C)O,0.0
C=CC(O)(Cl)C#CC,5.4 ± 0.6
C=C=C1[C@H](C)[C@]1(O)Cl,21.6 ± 0.6